Loss of propene, calculated (gas phase, no zero-point energy; products apart; closed-shell steps only; from a machine-learned potential, ±2 kJ/mol)

(barrier, reaction energy; kJ/mol)
CC(C)C(=C=O)CCl | C=CC.OC#CCCl | 298 | +242
CC(C)C(=C=O)CCl | C=CC.O=C=CCCl | 370 | +109
C=CC([Se]C)C(C)C | C/C=C/[Se]C.C=CC | 257 | +106
C=C(C)[Si](C)(CN)NC | C=CC.CN/[Si](C)=C\N | 349 | +215
CC(C)C/C(=C/O)CS | C=C(CO)CS.C=CC | 271 | +127
C=CC([Se]C)C(C)C | C/C=C\[Se]C.C=CC | 256 | +104